Computed reactant, transition state and product (electronic energies, gas phase; ±0.03 eV)

C[Si](C)(C)O/C=C\S(C)(=O)=O → C[Si](C)(C)OS(C)(=O)=CC=O ([1,5] shift of a group)

25
reactant, positions in Å
C 0.1 -2.2 0.2
C 0.8 -1.6 -0.7
O 0.4 -0.5 -1.4
Si 0.5 1.1 -1.0
C 0.7 1.3 0.8
C -1.0 1.9 -1.7
C 2.0 1.8 -1.9
S -1.5 -1.9 0.8
C -1.3 -1.7 2.6
O -1.9 -0.6 0.3
O -2.3 -3.0 0.6
H 0.5 -3.2 0.6
H 1.8 -2.0 -1.0
H 1.5 0.7 1.2
H -0.2 1.1 1.3
H 1.0 2.4 1.0
H -1.1 1.7 -2.7
H -1.9 1.5 -1.2
H -1.0 3.0 -1.6
H 1.9 1.6 -3.0
H 2.9 1.2 -1.6
H 2.2 2.8 -1.7
H -0.6 -0.9 2.7
H -0.9 -2.6 3.0
H -2.2 -1.5 3.0

25
transition state, 0.98 eV above the reactant
C 0.3 -2.6 -0.3
C 1.4 -1.8 -0.5
O 1.5 -0.5 -0.5
Si 0.3 0.9 -0.5
C 0.7 1.5 1.2
C -1.3 2.0 -0.9
C 1.3 1.5 -2.0
S -1.1 -1.8 0.2
C -1.0 -1.6 2.0
O -1.1 -0.5 -0.3
O -2.3 -2.6 -0.1
H 0.3 -3.7 -0.3
H 2.3 -2.3 -0.8
H 1.6 1.1 1.6
H -0.1 1.4 1.9
H 0.9 2.6 1.1
H -1.7 1.7 -1.9
H -2.1 1.9 -0.2
H -1.0 3.0 -1.0
H 1.1 0.9 -2.8
H 2.4 1.4 -1.8
H 1.1 2.6 -2.2
H -0.1 -1.1 2.2
H -1.0 -2.6 2.4
H -1.9 -1.0 2.3

25
product, 0.64 eV relative to the reactant
C 0.6 -2.4 -0.5
C 1.9 -1.8 -0.2
O 2.0 -0.8 0.5
Si -0.3 1.2 -0.5
C 0.5 1.9 1.1
C -1.8 2.2 -1.0
C 0.9 1.0 -1.9
S -0.8 -1.8 0.2
C -0.5 -1.7 1.9
O -1.0 -0.3 -0.1
O -1.9 -2.5 -0.1
H 0.4 -3.2 -1.1
H 2.7 -2.3 -0.7
H 1.3 1.3 1.4
H -0.3 1.9 1.9
H 0.8 2.9 0.9
H -2.2 1.8 -1.9
H -2.5 2.2 -0.2
H -1.5 3.2 -1.2
H 0.5 0.5 -2.7
H 1.8 0.6 -1.5
H 1.2 2.0 -2.2
H 0.4 -1.2 2.1
H -0.5 -2.7 2.3
H -1.4 -1.2 2.4

Bond lengths, start to saddle to product (Å; atoms in order): O3–Si4 1.67, 1.90, 3.24; Si4–O10 3.25, 1.94, 1.71


C/C(Cl)=C(/S)C1(C)CN1 → C=[NH+][C-](C)/C(S)=C(\C)Cl (ring opening)

19
reactant, positions in Å
C -2.3 -0.5 -0.1
C -1.5 0.7 -0.6
Cl -2.4 2.0 -1.3
C -0.2 0.9 -0.4
S 0.6 2.4 -0.9
C 0.7 -0.2 0.2
C 0.8 -0.1 1.7
C 1.8 -0.7 -0.6
N 0.6 -1.6 -0.3
H -1.7 -1.2 0.4
H -2.8 -0.9 -1.0
H -3.1 -0.1 0.5
H 1.8 2.0 -0.6
H 1.3 0.9 1.9
H -0.1 -0.2 2.2
H 1.5 -0.8 2.1
H 2.7 -1.1 -0.1
H 1.9 -0.4 -1.6
H 0.0 -1.6 -1.1

19
transition state, 2.13 eV above the reactant
C -2.4 -0.6 -0.4
C -1.7 0.7 -0.6
Cl -2.6 1.9 -1.4
C -0.4 1.0 -0.3
S 0.2 2.6 -0.6
C 0.5 -0.0 0.3
C 1.1 0.2 1.6
C 1.9 -1.2 -0.7
N 0.6 -1.3 -0.3
H -1.8 -1.2 0.3
H -2.6 -1.1 -1.3
H -3.4 -0.4 0.1
H 1.5 2.3 -0.3
H 1.8 1.1 1.6
H 0.3 0.5 2.4
H 1.6 -0.6 2.0
H 2.6 -2.0 -0.3
H 2.3 -0.4 -1.2
H -0.1 -1.7 -0.8

19
product, 0.70 eV relative to the reactant
C -2.2 -0.9 -0.1
C -1.8 0.5 -0.5
Cl -3.2 1.4 -1.2
C -0.7 1.1 -0.3
S -0.5 2.8 -0.5
C 0.5 0.3 0.1
C 1.4 0.7 1.2
C 1.7 -1.7 -0.3
N 0.8 -0.8 -0.5
H -1.4 -1.4 0.5
H -2.4 -1.6 -1.0
H -3.2 -0.9 0.4
H 0.8 2.8 -0.6
H 2.5 0.8 0.9
H 1.2 1.7 1.6
H 1.4 0.0 2.0
H 1.8 -2.5 -1.0
H 2.4 -1.6 0.6
H 0.2 -1.0 -1.3

Changing bonds at start, saddle and product (Å; atoms numbered as listed): C6–C8 1.48, 2.12, 2.43


CC/C=C(/C=N)C(C)(C)O → CCC1NC=C1C(C)(C)O (ring closure (ring of 4))

25
reactant, positions in Å
C -1.4 2.0 1.4
C -1.0 2.0 -0.1
C -1.2 0.6 -0.6
C -0.4 -0.5 -0.7
C -1.0 -1.7 -1.3
N -2.2 -1.9 -1.4
C 1.1 -0.6 -0.3
C 1.8 0.6 0.0
C 1.1 -1.5 1.0
O 1.7 -1.3 -1.3
H -1.3 3.0 1.8
H -0.7 1.4 2.0
H -2.4 1.6 1.6
H 0.0 2.3 -0.2
H -1.6 2.7 -0.6
H -2.2 0.4 -1.0
H -0.2 -2.5 -1.6
H -2.4 -2.8 -1.8
H 1.4 1.2 0.9
H 1.8 1.3 -0.8
H 2.9 0.4 0.3
H 0.5 -1.1 1.8
H 0.6 -2.5 0.8
H 2.1 -1.7 1.3
H 2.6 -1.5 -1.1

25
transition state, 1.83 eV above the reactant
C -1.7 1.2 1.5
C -1.3 1.7 0.0
C -1.1 0.5 -0.9
C -0.1 -0.5 -0.7
C -0.9 -1.6 -1.1
N -2.2 -1.2 -1.0
C 1.3 -0.6 -0.2
C 1.9 0.8 -0.2
C 1.4 -1.2 1.2
O 1.9 -1.4 -1.2
H -1.9 2.1 2.1
H -0.9 0.6 1.9
H -2.6 0.6 1.4
H -0.4 2.3 0.1
H -2.1 2.3 -0.4
H -1.5 0.7 -1.9
H -0.6 -2.5 -1.6
H -2.8 -1.5 -1.8
H 1.5 1.4 0.5
H 1.9 1.2 -1.2
H 3.0 0.7 0.0
H 0.9 -0.6 1.9
H 0.9 -2.2 1.1
H 2.4 -1.3 1.5
H 2.8 -1.6 -0.8

25
product, 0.58 eV relative to the reactant
C -1.8 0.9 1.5
C -1.5 1.5 0.1
C -1.1 0.5 -0.9
C -0.1 -0.6 -0.7
C -1.0 -1.5 -0.9
N -2.1 -0.6 -1.1
C 1.3 -0.6 -0.3
C 1.9 0.8 -0.4
C 1.5 -1.2 1.1
O 2.0 -1.5 -1.2
H -2.1 1.7 2.2
H -0.9 0.5 1.9
H -2.5 0.1 1.4
H -0.7 2.3 0.2
H -2.4 2.0 -0.2
H -1.0 1.0 -1.9
H -1.1 -2.6 -1.0
H -2.6 -0.6 -2.0
H 1.5 1.5 0.3
H 1.8 1.2 -1.4
H 3.0 0.7 -0.2
H 1.1 -0.6 1.9
H 1.1 -2.2 1.2
H 2.6 -1.2 1.3
H 2.9 -1.6 -1.0

Changing bonds at start, saddle and product (Å; atoms numbered as listed): C3–N6 2.80, 2.05, 1.51